Computed reactions and their energies (gas phase, electronic energies; reactants and products apart; closed-shell steps only; ±0.6 kcal/mol)

reaction, reaction energy (kcal/mol)
CC(=S)C1=CC1.CC(CO)OCl -> C/C(S)=C1\C[C@H]1OC[C@H](C)OCl | -24
CC(=S)C1=CC1.CC(CO)OCl -> CC(=S)[C@H]1C[C@@H]1OC[C@H](C)OCl | -42
CC(=S)C1=CC1.CC(CO)OCl -> C/C(S)=C1/C[C@H]1OC[C@H](C)OCl | -24
CC(=S)C1=CC1.CC(CO)OCl -> CC(=S)C1(OCC(C)OCl)CC1 | -41
CC[C@H]1OCC[C@@H]1Br -> Br.CCC1=CCCO1 | 16
CC[C@H]1OCC[C@@H]1Br -> Br.CCC1C=CCO1 | 21
CC[C@H]1OCC[C@@H]1Br -> C/C=C\C(Br)CCO | 10
CC[C@H]1OCC[C@@H]1Br -> CC/C=C(\Br)CCO | 11
CC[C@H]1OCC[C@@H]1Br -> C=C[C@H](Br)[C@H](O)CC | 8
C/N=C(/P)CN.CC=C=C(C)F -> C=N[C@](P)(CN)[C@H](C)/C=C(\C)F | -37
CC[C@](O)(CN(C)S)[C@H](C)N -> CC/C(CN(C)S)=C(/C)N.O | 12
CC[C@](O)(CN(C)S)[C@H](C)N -> CC.CC(N)C(=O)CN(C)S | 13
CC[C@](O)(CN(C)S)[C@H](C)N -> CC=N.CCC(O)CN(C)S | 20
CN1CCOC1(F)CO -> CN1CCO/C1=C/O.F | 27
CN1CCOC1(F)CO -> CN1CCO/C1=C\O.F | 23
CN1CCOC1(F)CO -> CN(CCF)C(=O)CO | -7
CN1CCOC1(F)CO -> C/C=N/C.O=C(F)CO | 10
CN1CCOC1(F)CO -> CN(CCO)/C(F)=C/O | 25
CN1CCOC1(F)CO -> C=CN(C)C(O)(F)CO | 8
CN1CCOC1(F)CO -> CN(CCO)/C(F)=C\O | 22
CN1CCOC1(F)CO -> CN1CCOC(O)(F)C1 | -6
CN1CCOC1(F)CO -> C=O.CN1CCOC1F | 24
OC1=C(O)C(CS)C1 -> C=C(O)/C(O)=C/CS | -10
OC1=C(O)C(CS)C1 -> O[C@H]1C[C@@H]2CS[C@@]21O | -2
OC1=C(O)C(CS)C1 -> O[C@H]1[C@@H]2CS[C@@]1(O)C2 | -9
OC1=C(O)C(CS)C1 -> CC(CS)C(O)=C=O | -1
OC1=C(O)C(CS)C1 -> O[C][C@H]1CS[C@H](O)C1 | 26
OC1=C(O)C(CS)C1 -> O=C=C(O)CCCS | 1